Calculated relative energies of isomers, kcal/mol (electronic energies, gas phase; best shapes found; machine-learned potential)

C=CC(F)=S  0.0
C=C(F)C=S  6.8 ± 0.4
F[C@]12C[C@@H]1S2  40.2 ± 0.3

---

C/C(O)=C1\[C@H]2CC[C@]1(C)CO2  0.0
C=C(O)C1=COCC1(C)CC  4.0 ± 0.4
CC[C@]1(C)CO[C@H]2CC(O)=C21  27.2 ± 0.4

---

C=COC(=O)Cc1ccc(Cl)cc1  0.0
O=C1CC2=C[C@H]3C(Cl)=C[C@@H]2C[C@H]3O1  40.0 ± 0.9
C=CO[C@H]1C=C2C=CC(Cl)=C[C@H]2O1  48.4 ± 0.9
C=COC1=C[C@H]2C=CC(Cl)=C[C@@H]2O1  59.8 ± 0.9

---

CC(=N)N1CNC(O)S1  0.0
C=NC(O)S/N=C(/C)N  1.9 ± 0.6
C=NC(O)SNC(=C)N  17.3 ± 0.6
CC(N)(C/N=C\O)N=S  19.2 ± 2.1

---

CC(=O)CC(C)C(C)=O  0.0
CC(=O)/C=C/C(C)(C)O  13.6 ± 0.4
CC(=O)CC1OC1(C)C  24.3 ± 0.4

---

C/C(F)=C(/C=P)[SiH2]N  0.0
C/C(F)=C(/C=N)[SiH2]P  10.2 ± 0.6
C/C(F)=C1\[SiH2]PC1N  15.5 ± 0.6
C[C@H](F)[C@]12[SiH2]P1[C@H]2N  17.7 ± 0.6